Computed barriers and reaction energies (electronic energies, gas phase; products apart; ±9 kJ/mol)

O=[C:1]1[CH2:2][C:3]1=C=C=S → S=C=C=[C:3]=[CH2:2].[O+]#[C-:1] (retro-[2+1] cycloaddition): broken C1-C2, C1-C3; activation energy 106 kJ/mol, ΔE -108 kJ/mol